Calculated reactions, lowest barriers found (electronic energies, gas phase; products apart; closed-shell steps only; from a machine-learned potential)

Cl[Si@@H]1[C@@H]2C[C@@]21Cl

| product | barrier (kcal/mol) | reaction energy (kcal/mol) |
|---|---|---|
| C=C(Cl)/C=[SiH]/Cl | 43.1 ± 0.4 | -3.1 ± 0.4 |
| Cl[SiH](Cl)C1=CC1 | 53.8 ± 0.5 | -29.9 ± 0.4 |
| ClCC1=C[SiH]1Cl | 61.7 ± 2.1 | -7.0 ± 0.4 |

O[C@@H]1[C@@H]2[C@H](F)[C@]21O

| product | barrier (kcal/mol) | reaction energy (kcal/mol) |
|---|---|---|
| F.O=C1C=CC1O | 15.8 ± 0.5 | -25.7 ± 0.5 |
| O=C[C@@]1(O)C[C@@H]1F | 62.6 ± 0.5 | -30.6 ± 0.5 |
| O=C[C@@H]1[C-]([OH2+])[C@H]1F | 68.6 ± 0.5 | 51.0 ± 0.5 |

C=NOC(F)(CF)C(C)C

| product | barrier (kcal/mol) | reaction energy (kcal/mol) |
|---|---|---|
| C=NOC(CF)=C(C)C.F | 59.0 ± 0.7 | 20.1 ± 0.7 |
| CC(C)=C(F)CF.CN=O | 69.7 ± 0.7 | 36.0 ± 0.7 |
| CC(C)/C(F)=C\F.CN=O | 73.3 ± 0.7 | 39.9 ± 0.7 |

CSC1(Cl)CCC=C1C

| product | barrier (kcal/mol) | reaction energy (kcal/mol) |
|---|---|---|
| CSC1=C(C)C=CC1.Cl | 27.8 ± 0.7 | 14.7 ± 0.6 |
| C=S.CC1=C(Cl)CCC1 | 45.7 ± 0.6 | 27.2 ± 0.6 |
| CC1=C(Cl)CC=C1.CS | 51.6 ± 0.7 | 20.6 ± 0.7 |
| CC1=CCC=C1Cl.CS | 60.0 ± 2.1 | 20.6 ± 0.7 |